Lowest calculated barriers found (gas phase, electronic energies; reactants and products apart; machine-learned potential)

reaction, barrier, reaction energy (kcal/mol)
B.Cc1ccc([SiH2]Cl)cc1>>BC1C=C([SiH2]Cl)CC=C1C  33.3 ± 0.7  -1.4 ± 0.7
B.Cc1ccc([SiH2]Cl)cc1>>BC1C=C(C)CC=C1[SiH2]Cl  36.6 ± 0.7  -3.5 ± 0.7
B.[SiH3]Cl>>BCl.[SiH4]  10.8 ± 0.2  -2.3 ± 0.2
B.FC(F)(F)O[SiH2]Cl>>BF.O=C(F)F.[SiH3]Cl  18.7 ± 0.6  -4.0 ± 0.6
B.FC(F)(F)O[SiH2]Cl>>BO[SiH2]Cl.FC(F)F  64.4 ± 0.6  -43.6 ± 0.6
B.F[SiH2]Cl>>BCl.F[SiH3]  7.8 ± 0.3  +1.2 ± 0.3
B.Cl[SiH2]c1cccs1>>BC1([SiH2]Cl)CC=CS1  1.3 ± 0.6  -9.2 ± 0.6
B.Cl[SiH2]c1cccs1>>Cl[SiH2]C1=CCC2[BH2-][S+]12  4.3 ± 0.6  -22.4 ± 0.6
B.FC(F)(F)c1ccc([SiH2]Cl)cc1>>B[C@]1([SiH2]Cl)C=C[C@@H](C(F)(F)F)C=C1  39.5 ± 1.1  -6.4 ± 0.9
B.FC(F)(F)c1ccc([SiH2]Cl)cc1>>B[C@]1(C(F)(F)F)C=C[C@@H]([SiH2]Cl)C=C1  39.9 ± 1.0  -1.3 ± 0.9
B.Cl[SiH2]Cc1ccccc1>>BC1C=C(C[SiH2]Cl)C=CC1  12.5 ± 0.7  -0.8 ± 0.7
B.Cl[SiH2]Cc1ccccc1>>B[C@H]1C=C[C@H](C[SiH2]Cl)C=C1  37.6 ± 0.8  +5.1 ± 0.7
B.Cl[SiH2]Cc1ccccc1>>BC1C=CCC=C1C[SiH2]Cl  38.1 ± 0.8  -0.3 ± 0.7
B.Cl[SiH2]Cc1ccccc1>>BC1(C[SiH2]Cl)C=CCC=C1  42.3 ± 0.8  +3.0 ± 0.7
C=C[SiH2]Cl.FB(F)F>>C=C[SiH](F)Cl.FBF  24.1 ± 0.6  -3.1 ± 0.6
C=C[SiH2]Cl.FB(F)F>>C=C[SiH2]F.FB(F)Cl  24.7 ± 0.6  +6.6 ± 0.6
C=C[SiH2]Cl.FB(F)F>>FCC([SiH2]Cl)B(F)F  34.7 ± 0.6  +15.9 ± 0.6
C=C[SiH2]Cl.FB(F)F>>C=C[SiH](Cl)B(F)F.F  66.1 ± 0.6  +39.1 ± 0.6
FB(F)F.N#C[SiH2]Cl>>FB(F)Cl.N#C[SiH2]F  27.3 ± 0.6  +6.0 ± 0.6
FB(F)F.N#C[SiH2]Cl>>FBF.N#C[SiH](F)Cl  28.1 ± 0.6  -1.0 ± 0.6
FB(F)F.N#C[SiH2]Cl>>F[SiH2]Cl.[C-]#[N+]B(F)F  36.2 ± 0.6  +3.6 ± 0.6
FB(F)F.N#C[SiH2]Cl>>FB(F)/N=C(\F)[SiH2]Cl  40.6 ± 0.6  +22.7 ± 0.6
FB(F)F.N#C[SiH2]Cl>>F[B-](F)(F)[NH+]=C=[SiH]Cl  101.8 ± 2.1  +40.1 ± 0.6
FB(F)F.O[SiH2]Cl>>F.FB(F)O[SiH2]Cl  18.9 ± 0.5  +2.6 ± 0.5
FB(F)F.O[SiH2]Cl>>FBF.O[SiH](F)Cl  22.2 ± 0.5  -6.5 ± 0.5
FB(F)F.O[SiH2]Cl>>FB(F)Cl.O[SiH2]F  22.7 ± 0.5  +4.8 ± 0.5
FB(F)F.O[SiH2]Cl>>F[B-](F)(F)/[O+]=[SiH]\Cl.[H][H]  64.1 ± 0.5  +33.9 ± 0.5
CC#C[SiH2]Cl.FB(F)F>>CC#C[SiH](F)Cl.FBF  26.4 ± 0.6  -2.9 ± 0.6
CC#C[SiH2]Cl.FB(F)F>>CC#C[SiH2]F.FB(F)Cl  26.8 ± 0.6  +6.0 ± 0.6
CC#C[SiH2]Cl.FB(F)F>>CC#CB(F)F.F[SiH2]Cl  30.7 ± 0.6  -1.6 ± 0.6
FB(F)F.N[SiH2]Cl>>FBF.N[SiH](F)Cl  22.0 ± 0.5  -4.4 ± 0.5
FB(F)F.N[SiH2]Cl>>FB(F)Cl.N[SiH2]F  23.1 ± 0.5  +4.6 ± 0.5